[3,3] sigmatropic shift, calculated barrier and reaction energy (gas phase, electronic energies; closed-shell steps only; from a machine-learned potential)

barrier, reaction energy in kJ/mol
- C=CC(C)(C)C(C)C=O → C/C=C\OCC=C(C)C: 186 ± 2, 60 ± 2
- CCC(N=S)OC#N → CC/C=N/SN=C=O: 41 ± 9, -142 ± 9
- C=NOC(C)(S)C#CC[SiH3] → CC(S)=C=C(C[SiH3])CN=O: 163 ± 3, 19 ± 3
- O=CC1COC(=S)S1 → S=C1OCC=COS1: 257 ± 2, 128 ± 2
- CC#CC(F)(C=C=O)CO → C#COC(C)=C=C(F)CO: 265 ± 3, 186 ± 3
- N=c1oocc1Br → O=CC1(Br)NC1=O: 69 ± 9, -144 ± 2